Isomers, calculated energies in kcal/mol (electronic energies, gas phase; best shapes found)

C[C@H]1CP(N)[C@H](C=O)O1  0.0
CC(=O)CP(N)/C=C\O  0.0
CC(CP=N)OCC=O  26.8 ± 0.6

CC(O)C1=CCCN1  0.0
C[C@H]1O[C@@]12CCCN2  10.4 ± 0.6
C[C@H]1O[C@]12CCCN2  10.6 ± 0.6
C[C@H]1[C@H]2CCN[C@@]12O  14.1 ± 0.6
C=C[C-]([NH+]=C)C(C)O  39.6 ± 0.6

CC(C)C(CO)NC=O  0.0
C[C@H]1C[C@@H](CO)NCO1  10.1 ± 0.6
CC1(C)OCNC1CO  13.2 ± 0.6
C=NC(CO)C(C)(C)O  21.9 ± 0.6
C=C(C)C(CO)NCO  27.7 ± 0.6
CC(C)OC/N=C\CO  34.5 ± 0.6

S=C1CSNNN1  0.0
N=NN/C(S)=C\S  4.2 ± 0.5
N=NNC(S)C=S  8.4 ± 0.5
Sc1cs[nH][nH][nH]1  12.4 ± 0.5

C=C(SP)C1(F)CS1  0.0
F[C@]1(SP)C[C@]12CS2  12.7 ± 0.6
FC1(SP)C=C1CS  25.4 ± 0.6
C=C([S-])C/C(F)=[S+]/P  35.4 ± 0.6

CC1CCC1=O  0.0
CCCC=C=O  3.2 ± 0.2
C=C/C(O)=C/C  5.7 ± 0.2
CC1CC=C1O  14.7 ± 0.2
O[C@]12CC[C@H]1C2  25.6 ± 0.2

C=CP1CCSC1(N)CC  0.0
CC[C@]12N[C@@H](C)P1CCS2  1.0 ± 0.7
C/C=P/CCSC(=N)CC  9.3 ± 0.7
C=CPCCSC(=N)CC  13.5 ± 0.7
C=CP(CCS)C(=N)CC  15.3 ± 0.7
C=CP(C=C)C(N)(S)CC  18.1 ± 0.7
C=CP1CC[NH2+]C1([S-])CC  23.8 ± 0.7
CCC1(N)P23=S1(=CC2)C3C  39.4 ± 0.7

O=C1SC1C1=C(Cl)CCO1  0.0
O=C=C(S)C1=C(Cl)CCO1  1.1 ± 0.7
O=CC(=S)C1=C(Cl)CCO1  3.0 ± 0.7
O=C1C(S)=C2OCCC12Cl  6.8 ± 0.7
O=C=C1S[C@]12OCC[C@@H]2Cl  12.4 ± 0.7

C=C1C[C@H](C)[C@H]2S[C@@H]12  0.0
C=C1CC(C)=CC1S  3.4 ± 0.6
C=C1C[C@]2(C)C[C@H]1S2  9.8 ± 0.6
C=C(C)CC(=C)C=S  17.4 ± 0.6
C=CC/C(C)=C\C=S  17.6 ± 0.6
C=C1C[C@@]2(C)[C@@H](S)[C@@H]12  34.1 ± 0.6

C#CC(C)(C)/N=C/F  0.0
C=C=C(C)C/N=C\F  0.1 ± 0.6
C=C=C(C)C/N=C/F  0.5 ± 0.6
C#CC(=C)CNCF  7.8 ± 0.6
C=NCC(C)=C=CF  12.8 ± 0.6
C#CC1(C)CN1CF  20.7 ± 0.6
C#C[C-](C)[N+](=C)CF  36.8 ± 0.6